Calculated reaction path (gas phase, electronic energies; machine-learned potential, ±0.5 kcal/mol)

COC(=O)CC(=O)CC(O)SC → COC(=O)CC(=O)CC=O.CS (loss of methanethiol)

Start (Å)
C -1.43 1.37 0.18
O -0.65 1.50 1.36
C -0.88 0.28 -0.74
C 0.53 0.65 -1.14
O 0.74 1.50 -1.98
C 1.69 -0.01 -0.42
S -3.16 1.02 0.53
C -3.59 2.56 1.35
C 1.74 -1.50 -0.66
O 0.92 -2.14 -1.27
O 2.84 -2.03 -0.11
C 2.97 -3.45 -0.31
H -1.36 2.34 -0.32
H -0.92 0.78 1.94
H -0.92 -0.68 -0.24
H -1.48 0.23 -1.65
H 2.62 0.44 -0.74
H 1.57 0.16 0.65
H -3.57 3.38 0.65
H -2.91 2.75 2.18
H -4.60 2.44 1.74
H 3.91 -3.71 0.16
H 2.15 -3.97 0.16
H 2.99 -3.68 -1.37

Saddle point (Å), 48.4 kcal/mol above the start
C -1.22 1.38 0.14
O -0.69 1.22 1.34
C -0.84 0.39 -0.95
C 0.62 0.64 -1.28
O 0.94 1.36 -2.20
C 1.66 0.01 -0.38
S -3.14 0.88 0.70
C -3.54 2.47 1.45
C 1.76 -1.48 -0.59
O 0.93 -2.16 -1.13
O 2.89 -1.95 -0.07
C 3.06 -3.37 -0.21
H -1.32 2.41 -0.24
H -1.97 0.64 1.63
H -0.96 -0.62 -0.58
H -1.43 0.55 -1.84
H 2.63 0.47 -0.56
H 1.37 0.19 0.66
H -3.98 3.11 0.69
H -2.63 2.91 1.85
H -4.26 2.31 2.24
H 4.01 -3.60 0.25
H 2.25 -3.90 0.30
H 3.06 -3.65 -1.26

Product (Å), +11.8 kcal/mol from the start
C -0.96 1.62 -0.17
O -0.58 1.63 0.98
C -0.65 0.50 -1.13
C 0.78 0.67 -1.62
O 1.03 1.13 -2.70
C 1.87 0.28 -0.65
S -4.04 0.67 0.32
C -3.88 1.77 1.74
C 1.99 -1.22 -0.50
O 1.17 -2.02 -0.86
O 3.14 -1.54 0.10
C 3.34 -2.95 0.30
H -1.52 2.48 -0.59
H -3.48 -0.41 0.88
H -0.74 -0.45 -0.61
H -1.32 0.54 -1.99
H 2.82 0.69 -0.98
H 1.65 0.68 0.34
H -4.31 2.72 1.44
H -2.84 1.92 2.01
H -4.44 1.38 2.59
H 4.28 -3.03 0.82
H 2.53 -3.36 0.89
H 3.38 -3.46 -0.66

Bond lengths, start to saddle to product (Å; atoms in order): C1–S7 1.80, 2.06, 3.26; O2–H14 0.96, 1.44, 3.55; S7–H14 2.65, 1.51, 1.34


CCC(N=O)SC → C=S.CC/C=N/O

Start (Å)
C 1.14 -1.63 -1.24
C -0.30 -1.34 -0.82
C -0.45 -0.20 0.17
N 0.24 -0.54 1.45
O -0.38 -0.16 2.42
S 0.40 1.29 -0.40
C -0.32 2.48 0.74
H 1.56 -0.79 -1.79
H 1.17 -2.50 -1.89
H 1.77 -1.82 -0.37
H -0.91 -1.10 -1.69
H -0.74 -2.23 -0.36
H -1.49 0.04 0.38
H 0.14 3.44 0.51
H -0.10 2.21 1.77
H -1.39 2.55 0.60

Saddle point (Å), 34.1 kcal/mol above the start
C 1.12 -1.66 -1.18
C -0.33 -1.33 -0.87
C -0.52 -0.24 0.16
N 0.30 -0.33 1.28
O -0.18 0.46 2.25
S 0.34 1.39 -0.46
C -0.30 2.50 0.62
H 1.64 -0.81 -1.62
H 1.17 -2.48 -1.90
H 1.66 -1.96 -0.29
H -0.86 -1.03 -1.77
H -0.84 -2.21 -0.48
H -1.55 0.03 0.36
H 0.36 3.28 0.96
H -0.31 1.42 1.81
H -1.36 2.68 0.64

Product (Å), +12.5 kcal/mol from the start
C 1.48 -1.63 -0.36
C -0.01 -1.51 -0.63
C -0.74 -0.62 0.31
N -0.14 -0.04 1.27
O -0.94 0.78 2.07
S -1.16 2.37 -1.51
C -0.07 2.78 -0.39
H 1.97 -0.65 -0.38
H 1.95 -2.27 -1.10
H 1.67 -2.05 0.63
H -0.17 -1.13 -1.65
H -0.48 -2.49 -0.61
H -1.82 -0.48 0.15
H 0.49 2.03 0.16
H -1.83 0.79 1.69
H 0.14 3.82 -0.15

Bond lengths, start to saddle to product (Å; atoms in order): C3–S6 1.80, 1.95, 3.52; C7–H15 1.09, 1.61, 3.38; O5–H15 2.48, 1.06, 0.97


C/[O+]=C\F → C#[O+].CF (loss of fluoromethane)

Start (Å)
C -0.91 -0.35 0.26
O 0.00 0.84 0.19
C 1.18 0.73 -0.14
F 1.68 -0.39 -0.44
H -0.57 -0.95 1.10
H -0.83 -0.87 -0.69
H -1.88 0.09 0.42
H 1.82 1.61 -0.18

Saddle point (Å), 44.2 kcal/mol above the start
C -0.76 -0.95 0.11
O -0.21 1.48 0.37
C 0.90 1.27 0.03
F 1.22 -0.02 -0.28
H -0.27 -1.37 0.98
H -0.55 -1.35 -0.87
H -1.59 -0.26 0.25
H 1.75 1.92 -0.09

Product (Å), +16.9 kcal/mol from the start
C -0.08 -1.31 -0.12
O -0.75 2.59 0.68
C 0.24 2.23 0.35
F 0.36 0.05 -0.01
H 0.41 -1.86 0.67
H 0.22 -1.65 -1.10
H -1.16 -1.31 -0.01
H 1.25 1.96 0.04

Bond lengths, start to saddle to product (Å; atoms in order): C1–O2 1.50, 2.51, 4.04; C3–F4 1.27, 1.37, 2.21; C1–F4 2.69, 2.22, 1.43